Loss of hydrogen, calculated (gas phase, no zero-point energy; products apart, ions in contact; closed-shell steps only; ±0.02 eV)

reaction energy, barrier in eV
N#[N+]c1cccc(CO)c1>>N#[N+]c1cccc(C=O)c1.[H][H]  1.30  4.26
COC(S)C(C)C>>COC(=S)C(C)C.[H][H]  0.77  3.26
CO/C(C)=C(/N)[SiH3]>>C=C(OC)C(=N)[SiH3].[H][H]  1.36  2.89
CC(C)C(N)(Cl)CO>>CC(C)C(N)(Cl)C=O.[H][H]  1.42  4.20
CN[C@@H](C)[C@@H](C)N>>C/N=C(\C)C(C)N.[H][H]  1.17  4.32
FC1=C(S)C1>>FC1=CC1=S.[H][H]  0.98  2.61
C=C=C(N)OC>>C#CC(=N)OC.[H][H]  1.02  2.98
CC[C@@](C)(S)[Si@H](C)O[SiH3]>>CC[C@]1(S)C[SiH2]O[Si@H]1C.[H][H]  0.62  3.31